Isomers by computed energy, kJ/mol (gas phase, no zero-point energy; best shapes found; from a machine-learned potential, ±1.8 kJ/mol)

C[C@@H]1C[C@H](O)S[C@@H]1O < CCCC(O)SC=O < C[C@H](CC=O)[C@@H](O)S < C[C@@H](C=O)C[C@H](O)S
0, 11, 42, 43

CC(=N)C(C)O < CC(=N)CCO < C/C(N)=C/CO < C=C(N)CCO < C/C(N)=C\CO
0, 8, 27, 31, 38

N=C(CS)c1ccc(N)cc1 < NC(C[S-])=C1C=CC(=[NH2+])C=C1 < N=C1CS[C@@H]2C=C(N)C=C[C@@H]12 < N=C1C=CC(C(=N)CS)=CC1
0, 56, 91, 121

C=CC(=N)CN < CC1NCC1=N < C=CC1(N)CN1 < NCC1=CCN1 < [NH-]C1=CC[NH2+]C1
0, 37, 66, 83, 157